Easiest reactions found, calculated (electronic energies, gas phase; products apart)

{"reactant": "C=C1CC(=O)O/C1=C(\\C)O", "reactions_kcal_mol": [{"product": "CC(=O)C1=C(C)CC(=O)O1", "reaction_energy": -13.4, "barrier": 23.8, "error": 0.5, "type": "[1,5] hydrogen shift"}, {"product": "CC1(O)CC2=C1OC(=O)C2", "reaction_energy": 26.2, "barrier": 62.7, "error": 0.4, "type": "ring closure (ring of 4)"}, {"product": "C=C(O)C1=C(C)CC(=O)O1", "reaction_energy": -2.6, "barrier": 67.4, "error": 0.4, "type": "[1,5] hydrogen shift"}, {"product": "C=C1CC(=O)O[C@@]12C[C@H]2O", "reaction_energy": 16.4, "barrier": 76.0, "error": 2.0}, {"product": "C=C(O)[C@@]12O[C@]1(O)CC2=C", "reaction_energy": 56.9, "barrier": 76.5, "error": 0.4}, {"product": "C=C(C=C=O)/C(O)=C(/C)O", "reaction_energy": 30.4, "barrier": 77.1, "error": 0.4}, {"product": "CC(O)=C=C1COC(=O)C1", "reaction_energy": 16.9, "barrier": 87.1, "error": 0.5, "type": "[3,3] sigmatropic shift"}, {"product": "C=C(C=C=O)C(=O)C(C)O", "reaction_energy": 15.6, "barrier": 88.2, "error": 0.5}, {"product": "C.C=C1CC(=O)OC1=C=O", "reaction_energy": 28.8, "barrier": 92.0, "error": 0.5, "type": "loss of methane"}]}